Computed barriers and reaction energies (gas phase, electronic energies; products apart; closed-shell steps only; from a machine-learned potential)

CONC(C)(C)[CH:1]([OH:2])[F:3] → CONC(C)(C)[CH:1]=[O:2].[FH:3] (loss of hydrogen fluoride): broken C1–F3, O2–H4; formed F3–H4; reaction energy 0.65 ± 0.03 eV   Ea = 2.13 ± 0.03 eV

---

Cl/C=C1/C[NH:2]N1[SH:1] → Cl/C=C1/C[NH2+:2]N1[S-:1] ([1,3] hydrogen shift): broken S1–H3; formed N2–H3; reaction energy 1.06 ± 0.02 eV   Ea = 1.38 ± 0.02 eV

---

C1=[C:1]2CC2[PH:2][NH:3]1 → C([C@:1]12C[C@H]1[PH:2]2)=[NH:3] ([1,3] shift of a group): broken P2–N3; formed C1–P2; reaction energy -0.22 ± 0.02 eV   Ea = 1.52 ± 0.02 eV

C1=[C:1]2CC2[PH:2]N1 → C1=[NH+][P-:2][C@H]2C[C@H:1]12 (hydrogen shift): broken P2–H3; formed C1–H3; reaction energy 1.05 ± 0.02 eV   Ea = 1.67 ± 0.02 eV

C1=[C:1]2[CH2:2][CH:3]2PN1 → C1=[CH:1][CH:2]=[CH:3]PN1 (rearrangement): broken C1–C3, C2–H4; formed C1–H4; reaction energy -2.01 ± 0.02 eV   Ea = 2.41 ± 0.02 eV

---

N=C=C=C(Cl)[C:1]1([OH:2])CC[O:3]1 → N=C=C=C(Cl)[C:1](CC[OH:3])=[O:2] (rearrangement): broken C1–O3, O2–H4; formed O3–H4; reaction energy -0.64 ± 0.03 eV   Ea = 1.75 ± 0.03 eV

N=C=C=C(Cl)[C:1]1(O)[CH2:2][CH2:3][O:4]1 → N=C=C=C(Cl)[C:1](O)=[CH2:2].[CH2:3]=[O:4] (retro-[2+2] cycloaddition): broken C1–O4, C2–C3; reaction energy 0.55 ± 0.03 eV   Ea = 1.95 ± 0.09 eV

Cl[C:2](=C=C=[NH:1])[C:3]1([OH:4])CC[O:5]1 → Cl[C:2]1(C#C[NH2:1])[C:3](=[O:4])CC[O:5]1 (rearrangement): broken C3–O5, O4–H6; formed N1–H6, C2–O5; reaction energy -0.99 ± 0.03 eV   Ea = 2.13 ± 0.03 eV

N=[C:1]=C=[C:2](Cl)[C:3]1([OH:4])CCO1 → C1C[C:3](=[O:4])O1.N=[CH:1]C#[C:2]Cl (fragmentation): broken C2–C3, O4–H5; formed C1–H5; reaction energy 0.08 ± 0.03 eV   Ea = 2.20 ± 0.03 eV

N=C=C=C(Cl)[C:1]1(O)[CH2:2][CH2:3][O:4]1 → N=C=C=C(Cl)[C:1](O)=[O:4].[CH2:2]=[CH2:3] (retro-[2+2] cycloaddition): broken C1–C2, C3–O4; reaction energy -0.15 ± 0.03 eV   Ea = 2.47 ± 0.03 eV

OC1(C(Cl)=[C:2]=C=[NH:1])CCO1 → OC1(/C(Cl)=[CH:2]/C#[N:1])CCO1 (rearrangement): broken N1–H3; formed C2–H3; reaction energy -1.63 ± 0.03 eV   Ea = 3.04 ± 0.03 eV